[1,4] hydrogen shift, calculated barrier and reaction energy (gas phase, no zero-point energy; closed-shell steps only)

barrier, reaction energy in eV
C=C=C1OCC(CC)C1=S>>C=CC1=[O+]CC(CC)=C1[S-]  3.94 ± 0.09  -0.27 ± 0.03
CC=C=C(N)N=S>>CC#C/C(N)=[NH+]/[S-]  1.88 ± 0.09  -0.99 ± 0.09
CCN(C)/C=C/Cl>>C=[N+]([CH-]CCl)CC  2.04 ± 0.02  +0.99 ± 0.02
C=C1C[C@H](C)[C@@H](C#N)O1>>CC1=[O+][C-](C#N)C(C)C1  3.44 ± 0.03  +1.65 ± 0.03
N=CC(N)=C1CC1>>[NH-]C(C=[NH2+])=C1CC1  1.52 ± 0.02  +1.47 ± 0.02
C=C=C1OCC(CC)C1=S>>C=CC1=C([S-])C(CC)C=[O+]1  3.37 ± 0.03  +0.37 ± 0.09
NOC1=C=C(CF)CCS1>>[NH-]OC1=[S+]CCC(CF)=C1  0.90 ± 0.03  -0.53 ± 0.09
C=C(CC)C(=O)C(Br)SC>>CC/C(C)=C([O-])/C(Br)=[S+]/C  2.80 ± 0.09  +1.58 ± 0.09
CC#CN(O)CC(C)(C)NC>>CC=C=[N+]([O-])CC(C)(C)NC  2.33 ± 0.03  +0.09 ± 0.04
CCN=C=C=CC(C)O>>C/C=N\[C]/C=C/C(C)O  2.40 ± 0.03  +0.32 ± 0.03